Loss of ethanol, calculated (gas phase, electronic energies; products apart; closed-shell steps only; machine-learned potential)

(reaction energy; eV)
CCOC(C)=C(Cl)Cl | C=C=C(Cl)Cl.CCO | 1.49 ± 0.02
C=C(OCC)OCC | C#COCC.CCO | 2.04 ± 0.01
CCC[Si](C)(C)OCC | CCC=[Si](C)C.CCO | 3.35 ± 0.03
CCOC(C)(N)[SiH3] | CC(N)=[SiH2].CCO | 1.38 ± 0.02
CCOC(C)(N)[SiH3] | CC(=N)[SiH3].CCO | 0.55 ± 0.02
CCOC(C#CN)CC | CCC=C=C=N.CCO | 0.77 ± 0.03
CCOC(C#CN)CC | C/C=C/C#CN.CCO | 0.60 ± 0.03